Isomers by computed energy, eV (electronic energies, gas phase; best shapes found; ±0.03 eV)

isomer,energy
O[C@H]1CON=C2CC[C@H]21,0.00
CC(O)C1=CC/C1=N\O,0.27
CO/N=C1/CC/C1=C/O,0.28
C=C(N=O)C(=C)C(C)O,0.73
CC(O)C1=C(N=O)CC1,0.81
C[C@H](O)[C@]12C[C@H]1/C2=N\O,1.39

isomer,energy
CC(=O)CC(C)C(=O)F,0.00
C=C(F)CC(C)C(=O)O,0.41
C=C1C[C@H](C)[C@@](O)(F)O1,0.52
C=C(O)CC(C)C(=O)F,0.54

isomer,energy
C=C1CN1/C(C(=O)O)=C(/N)O,0.00
C=C1CN1C(C(=N)O)C(=O)O,0.04
CC1=[N+](/C(C(=O)[O-])=C(/N)O)C1,0.90
NC1(O)CC2=[N+](C2)/C1=C(\[O-])O,1.56
NC(O)=C=C(O)OCC1=NC1,2.22

isomer,energy
CCC1=NCC(=O)C(C)S1,0.00
C=CC(=O)CNC(=S)CC,0.26
CC/C=N/CC(=O)C(C)=S,0.98
CCS/C(CC)=N\C=C=O,1.15

isomer,energy
CC/N=C/C(=N)O,0.00
CCN(N)C=C=O,1.94
CCN1C=C(O)N1,2.27

isomer,energy
C[C@H]1C[C@@]1(C=O)NOS,0.00
C=CC/C(=C/O)NOS,0.14
C[C@H]1C[C@@]1(C=O)[NH2+]O[S-],1.01

isomer,energy
CCC1=C(O)NC(C)O1,0.00
CC[C@]1(C=O)C[C@H](N)O1,0.16
CCC(=C=O)OC(C)N,0.60

isomer,energy
C[C@H]1N=C[C@@H](P)N1,0.00
C/C=N/CC(=N)P,0.43
C=CNCC(=N)P,0.67

isomer,energy
C=CC(=C)C(=C)CC(=O)S,0.00
C=C[C@]12CO[C@H](CC1=C)S2,0.04
C=C=C1COC(S)CC1=C,0.90
C=C=C(COC=S)C(=C)C,1.08
C=C=C(CO)C(=C)CC=S,1.38
C=C1SC2CC(C)=C1CO2,1.50

isomer,energy
C=NC(C)(C)C(C)=O,0.00
COC1CCN=C1C,0.06
C=N/C(C)=C(\C)OC,1.05